Hydrogen shift: 6 computed examples (gas phase, electronic energies; closed-shell steps only; ±0.7 kcal/mol)

barrier, reaction energy in kcal/mol
CO[C@@H]1[C@H](O)OC[Si@H]1C → CO[C@@H]1[C@H](O)[OH+]C[Si-]1C: 73, +62
CBN1C[C@@H](C)S[C@@H]1CC → CB[NH+]1C[C-](C)SC1CC: 93, +93
CC[C@@]12C=NC[C@@H](N1)OC2 → CC[C@@]12C=NC[C@@H]([NH2+]1)O[CH-]2: 80, +74
C[C@@H]1C[C@@H]([C@@](C)(N)CNO)O1 → C[C@@H]1[CH-][C@@H]([C@@](C)(N)CNO)[OH+]1: 96, +91
C/C=C1\N=C(S)C(C)ON1 → C/C=C1\[N-]C(S)=C(C)O[NH2+]1: 60, +43
CC1=NCCNC1 → CC1=N[CH-]C[NH2+]C1: 70, +57